c1ccc(OC2CO2)cc1 with 6 partners: lowest calculated barriers found (electronic energies, gas phase; reactants and products apart; closed-shell steps only; from a machine-learned potential, ±3 kJ/mol)

ozone: C1=C[C@H]2OOO[C@@]2(O[C@@H]2CO2)C=C1, barrier 52 kJ/mol, ΔE -114 kJ/mol
phosphaethene: C1=C[C@H]2CP[C@@H]1C=C2O[C@@H]1CO1, barrier 80 kJ/mol, ΔE -32 kJ/mol
hydroxyborane: OBOCCOc1ccccc1, barrier 100 kJ/mol, ΔE -296 kJ/mol
hydrogen bromide: O=CCBr.Oc1ccccc1, barrier 112 kJ/mol, ΔE -92 kJ/mol
furan: C1=C[C@H]2[C@@H](O1)[C@H]1C=C[C@@H]2C(O[C@H]2CO2)=C1, barrier 174 kJ/mol, ΔE +58 kJ/mol
hydroxylamine: OCC(NO)Oc1ccccc1, barrier 177 kJ/mol, ΔE -136 kJ/mol